Calculated reactions, lowest barriers found (gas phase, no zero-point energy; ±2 kJ/mol)

Reactions of CB1O[C@H](N)O[C@H]1N

| product | barrier (kJ/mol) | reaction energy (kJ/mol) |
|---|---|---|
| CB(C=N)OC(N)O | 181 | 42 |
| CB(OC=N)C(N)O | 232 | 45 |